Easiest computed reactions found for O=C(O)C[SiH3], by partner (gas phase, no zero-point energy; reactants and products apart; closed-shell steps only; machine-learned potential)

hydrogen chloride: OC(O)(Cl)C[SiH3], barrier 27.1 ± 0.4 kcal/mol, ΔE 6.9 ± 0.4 kcal/mol
ammonia: NC(O)(O)C[SiH3], barrier 41.1 ± 0.4 kcal/mol, ΔE 4.6 ± 0.4 kcal/mol
isoprene: C=C(C)C(C)OC(=O)C[SiH3], barrier 34.8 ± 0.7 kcal/mol, ΔE -12.9 ± 0.7 kcal/mol
trimethylamine: COC(O)(C[SiH3])N(C)C, barrier 74.8 ± 0.7 kcal/mol, ΔE 8.8 ± 0.6 kcal/mol
nitrone: CN=O.COC(=O)C[SiH3], barrier 78.4 ± 0.6 kcal/mol, ΔE 12.7 ± 0.7 kcal/mol
hydrogen cyanide: N=COC(=O)C[SiH3], barrier 23.0 ± 0.5 kcal/mol, ΔE -3.6 ± 0.5 kcal/mol
methyl vinyl ether: COC(C)OC(=O)C[SiH3], barrier 24.5 ± 0.6 kcal/mol, ΔE -19.6 ± 0.6 kcal/mol
methanol: CC(=O)O.CO[SiH3], barrier 36.2 ± 0.5 kcal/mol, ΔE -22.1 ± 0.5 kcal/mol
silane: OC(C[SiH3])O[SiH3], barrier 41.0 ± 0.4 kcal/mol, ΔE -23.1 ± 0.4 kcal/mol
phenol: O=C1C=CC=CC1C(O)(O)C[SiH3], barrier 36.4 ± 0.9 kcal/mol, ΔE 18.6 ± 0.9 kcal/mol